Isomers, calculated energies in kcal/mol (electronic energies, gas phase; best shapes found; from a machine-learned potential)

N#C/C=C\CF < N#C[C@H]1C[C@H]1F < [C-]#[N+]/C=C\CF < N=C=C/C=C/F < F/C=C/C1C=N1
0.0, 9.1 ± 0.4, 22.6 ± 0.4, 23.0 ± 0.4, 42.3 ± 0.4

---

c1ccc(Cc2ccco2)cc1 < C1=CC/C(=C\c2ccco2)C=C1 < C1=CC/C(=C/c2ccco2)C=C1 < C1=CC2C(=CC1)Cc1occc12 < C1=C[C@H]2[C@@H](C=C1)[C@H]2c1ccco1
0.0, 25.1 ± 0.5, 28.1 ± 0.5, 28.3 ± 0.5, 37.4 ± 0.5

---

O=COC(CBr)OC=O < O=COCOC(=O)CBr < O=C1OCOC(CBr)O1
0.0, 0.9 ± 0.6, 4.4 ± 0.6

---

C[C@@H]1[C@@H](Cl)[C@@H](N)C[C@@H]1C < C[C@H]1C[C@H](N)[C@@H]1[C@H](C)Cl < C/C(Cl)=C\C(C)C[CH-][NH3+]
0.0, 15.9 ± 0.6, 80.0 ± 0.6

---

BCC1=CCC(Br)S1 < B[C@H]1C[C@H](Br)SC1=C < BC(=C=C)CC(S)Br
0.0, 1.9 ± 0.6, 28.3 ± 0.6

---

[C-]#[N+]C1(Br)C=C1 < BrC1=CC=C=N1 < BrC1=NC=C=C1 < BrC1C#[N+][C-]=C1
0.0, 10.6 ± 2.1, 12.5 ± 2.1, 37.3 ± 2.1

---

C=NCC(C)C(C)(C)Br < C/N=C\C(C)C(C)(C)Br < CC(C)=C(C)N(C)CBr < CN1CC1(C)C(C)(C)Br < C[NH+]1[CH-]C1(C)C(C)(C)Br
0.0, 0.1 ± 0.6, 5.5 ± 0.6, 12.4 ± 0.6, 60.2 ± 0.6

---

c1ccc(Cc2ccccc2)cc1 < C1=CC2C(=CC1)Cc1ccccc12 < C1=CC/C(=C/c2ccccc2)C=C1 < C1=CC/C(=C\c2ccccc2)C=C1 < C1=C[C@H]2[C@@H](C=C1)[C@@H]2c1ccccc1 < C1=CC2C=C(C1)Cc1ccccc12 < C1=C[C@H]2[C@@H]3C=C[C@H]4C(=C3)CC(=C1)[C@@H]24
0.0, 17.8 ± 0.5, 29.5 ± 0.5, 29.6 ± 0.5, 34.5 ± 0.5, 62.7 ± 0.6, 76.0 ± 0.7

---

CC(=O)[BH-](C#[O+])CC=S < C/C(O)=C1\OB1CC=S < CC(=O)C(=O)B/C=C\S < CC(=O)C(=O)BCC=S
0.0, 14.2 ± 0.7, 14.3 ± 0.6, 17.6 ± 0.6

---

NC(=O)C(O)c1ccccc1 < O=C1N[C@H]2C=CCC=C2[C@H]1O < N[C@H]1O[C@]1(O)c1ccccc1
0.0, 26.4 ± 0.8, 31.6 ± 0.8